Computed reactions, easiest found (electronic energies, gas phase; relative to separate molecules; products apart, ions in contact; closed-shell steps only)

{"reactant": "C/C=C(/O)C(C)(C)CN", "reactions_kcal_mol": [{"product": "C=N.CCC(O)=C(C)C", "barrier": 48.4, "reaction_energy": 18.4, "error": 0.6}, {"product": "CCC(=O)C(C)(C)CN", "barrier": 53.7, "reaction_energy": -16.7, "error": 0.6, "type": "[1,3] hydrogen shift"}, {"product": "C.C=C/C(O)=C(\\C)CN", "barrier": 85.3, "reaction_energy": 16.0, "error": 2.1, "type": "loss of methane"}]}

---

{"reactant": "C=C(P)C(SC)=C(C)C", "reactions_kcal_mol": [{"product": "CSC1=C(P)CC1(C)C", "barrier": 38.7, "reaction_energy": 3.3, "error": 0.6, "type": "ring closure (ring of 4)"}, {"product": "C=C(C)/C(SC)=C(\\C)P", "barrier": 38.9, "reaction_energy": -0.6, "error": 0.7, "type": "[1,5] hydrogen shift"}, {"product": "C=S.CC(C)=C=C(C)P", "barrier": 50.0, "reaction_energy": 37.9, "error": 0.6}, {"product": "C=C1PC1(SC)C(C)C", "barrier": 60.8, "reaction_energy": 7.0, "error": 2.1}, {"product": "C.C=C(C)C(=S)C(=C)P", "barrier": 70.4, "reaction_energy": 15.7, "error": 0.6, "type": "loss of methane"}, {"product": "CC(C)=C1SCCC1P", "barrier": 88.2, "reaction_energy": -20.0, "error": 0.6}]}

---

{"reactant": "N=C=C=CN=N.N[C@@H]1C[C@]1(O)Cl", "reactions_kcal_mol": [{"product": "N=C=C=C[N-][NH2+][C@@]1(N)C[C@]1(O)Cl", "barrier": 34.0, "reaction_energy": -12.4, "error": 0.9, "type": "addition"}, {"product": "N=C=C/C=N\\[NH-].[NH2+]=C1CC1(O)Cl", "barrier": 41.6, "reaction_energy": 32.6, "error": 2.2, "type": "hydrogen transfer between molecules"}]}

---

{"reactant": "C=NC1=NCC(=C)OC1F", "reactions_kcal_mol": [{"product": "C=NC1=COC(=C)C=N1.F", "barrier": 61.9, "reaction_energy": 8.4, "error": 0.7, "type": "loss of hydrogen fluoride"}, {"product": "C=C=O.C=NC(=CF)N=C", "barrier": 68.0, "reaction_energy": 36.4, "error": 0.8, "type": "retro-[4+2] cycloaddition"}, {"product": "C=NC1=N[C@@H]2C[C@@H]2O[C@H]1F", "barrier": 68.4, "reaction_energy": 11.1, "error": 2.2}, {"product": "C=C=C/N=C(/N=C)C(O)F", "barrier": 82.2, "reaction_energy": 24.2, "error": 0.7}, {"product": "C#CC/N=C(/N=C)C(O)F", "barrier": 83.0, "reaction_energy": 28.2, "error": 0.7}]}

---

{"reactant": "C#CNC(F)C(=O)O", "reactions_kcal_mol": [{"product": "C=C1NC(F)C(=O)O1", "barrier": 39.3, "reaction_energy": -30.1, "error": 0.6}, {"product": "C=C=NC(F)C(=O)O", "barrier": 76.6, "reaction_energy": -11.8, "error": 0.6}]}

---

{"reactant": "CC(F)ON", "reactions_kcal_mol": [{"product": "C=CON.F", "barrier": 52.2, "reaction_energy": 22.7, "error": 0.4, "type": "loss of hydrogen fluoride"}, {"product": "CC(N)OF", "barrier": 79.8, "reaction_energy": 40.0, "error": 0.4}]}

---

{"reactant": "COC(C)(S)C(C)(O)O", "reactions_kcal_mol": [{"product": "CC(=S)C(C)(O)O.CO", "barrier": 38.1, "reaction_energy": 14.9, "error": 0.7, "type": "loss of methanol"}, {"product": "COC(C)(S)C(C)=O.O", "barrier": 47.6, "reaction_energy": 9.3, "error": 0.6, "type": "loss of water"}, {"product": "C=C(OC)C(C)(O)O.S", "barrier": 50.4, "reaction_energy": 20.6, "error": 0.6, "type": "loss of hydrogen sulfide"}, {"product": "C=C(O)C(C)(S)OC.O", "barrier": 70.9, "reaction_energy": 23.4, "error": 0.6, "type": "loss of water"}]}

---

{"reactant": "C=C(Br)[C@@]12C[C@@H](C[C@@H]1C)O2", "reactions_kcal_mol": [{"product": "C=CCC(C)C(=O)C(=C)Br", "barrier": 56.8, "reaction_energy": -8.4, "error": 0.7}, {"product": "C=CCC1C/C(=C(\\C)Br)O1", "barrier": 65.8, "reaction_energy": 6.6, "error": 0.7}, {"product": "C=C(Br)[C@@]1(O)CC=C[C@@H]1C", "barrier": 71.9, "reaction_energy": -15.2, "error": 0.7}, {"product": "C=C(Br)[C@@]12[CH-][C@@H](C[C@@H]1C)[OH+]2", "barrier": 83.0, "reaction_energy": 81.1, "error": 0.7, "type": "hydrogen shift"}]}

---

{"reactant": "C=CC(N)(CC)C(=S)NC", "reactions_kcal_mol": [{"product": "C/C=C(/N)CC.CN=C=S", "barrier": 49.7, "reaction_energy": 15.2, "error": 0.7}]}

---

{"reactant": "COC(C)=C=C(O)O", "reactions_kcal_mol": [{"product": "CC#CC(=O)O.CO", "barrier": 25.8, "reaction_energy": -3.5, "error": 0.4, "type": "loss of methanol"}, {"product": "COC(C)=C=C=O.O", "barrier": 52.7, "reaction_energy": 6.5, "error": 0.3, "type": "loss of water"}, {"product": "C=O.CC#CC(O)O", "barrier": 53.4, "reaction_energy": 17.3, "error": 0.4, "type": "loss of formaldehyde"}]}

---

{"reactant": "CC(CCCl)[SiH2]ON", "reactions_kcal_mol": [{"product": "CC(CCCl)O[SiH2]N", "barrier": 49.2, "reaction_energy": -59.7, "error": 2.1}, {"product": "C[C@@H](CCCl)[Si@H](N)O", "barrier": 49.3, "reaction_energy": -75.0, "error": 0.6}, {"product": "C=CC(C)[SiH2]ON.Cl", "barrier": 60.7, "reaction_energy": 17.4, "error": 0.6, "type": "loss of hydrogen chloride"}, {"product": "CC1CC1.NO[SiH2]Cl", "barrier": 75.7, "reaction_energy": -3.0, "error": 0.6}, {"product": "CCCCCl.N1O[SiH2]1", "barrier": 78.6, "reaction_energy": 27.8, "error": 0.6}]}

---

{"reactant": "CN1OCNS1.OC1=CN=CC1", "reactions_kcal_mol": [{"product": "OC1(CN2OCNS2)C=NCC1", "barrier": 46.1, "reaction_energy": -19.1, "error": 0.8, "type": "addition"}, {"product": "CN1OCN(C2CC(O)=CN2)S1", "barrier": 47.5, "reaction_energy": -10.0, "error": 0.8, "type": "addition"}, {"product": "CN1O[C@@H]([C@@H]2C[C@@H](O)C=N2)NS1", "barrier": 58.2, "reaction_energy": -23.8, "error": 0.9, "type": "addition"}]}